Calculated reactions (electronic energies, gas phase; from a machine-learned potential)

product, barrier (kcal/mol)

From CN[C@]1(Br)CO[C@@H](Cl)C=C1C
Br.CNC1=COC(Cl)C=C1C	22.3 ± 0.8  (loss of hydrogen bromide)
C=N.CC1=C(Br)COC(Cl)C1	70.5 ± 0.8
CN[C@](Br)(C=O)[C@@H](C)/C=C/Cl	75.1 ± 0.8
C[C@@H]1[C@@H]2[C@H](Cl)OC[C@@]1(Br)N2C	81.2 ± 2.1